Lowest calculated barriers found (gas phase, electronic energies; reactants and products apart; closed-shell steps only; from a machine-learned potential)

reaction, barrier, reaction energy (kcal/mol)
C[C@H](C=N)[C@H]1CCN1C>>CNCC/C=C(/C)C=N,60.4 ± 0.6,-8.3 ± 0.6
C=C(N)OC=N.CN1CC1=C=O>>CN1CC1C(=O)CC(=N)OC=N,16.6 ± 0.9,-54.5 ± 0.8
C=C(N)OC=N.CN1CC1=C=O>>C/N=C1\CCC(N)(OC=N)C1=O,36.2 ± 0.8,-75.5 ± 0.8
C=C(N)OC=N.CN1CC1=C=O>>C=C(NC(=O)C1CN1C)OC=N,36.8 ± 0.8,-55.4 ± 0.8
C=C(N)OC=N.CN1CC1=C=O>>CN1CC1(C=O)CC(=N)OC=N,40.2 ± 0.9,-50.7 ± 0.9
CCO/C(=N\N)SCC>>C=C.CCOC(=S)NN,44.3 ± 0.6,+11.9 ± 0.6
CCO/C(=N\N)SCC>>CC[NH2+]/N=C(\[O-])SCC,50.4 ± 2.1,-7.5 ± 0.6
CCO/C(=N\N)SCC>>CC=O.CCS/C=N/N,87.5 ± 0.6,+11.9 ± 0.6
CCC(=O)C1=C(Cl)C1>>CC/C(O)=C1C=C/1Cl,59.4 ± 0.6,+21.8 ± 0.6
CCC(=O)C1=C(Cl)C1>>C/C=C(\O)C1=C(Cl)C1,73.8 ± 0.6,+8.4 ± 0.6
CCC(=O)C1=C(Cl)C1>>CC.O=C=C1C=C1Cl,85.4 ± 2.1,+48.3 ± 0.6
C=C(/C=N\O)C(=O)P(C)C>>C/C(=C\N=O)C(=O)P(C)C,36.7 ± 0.7,+13.8 ± 2.1
C=C(/C=N\O)C(=O)P(C)C>>C=C1[C@H](N=O)[C@@]1(O)P(C)C,47.0 ± 0.7,+45.2 ± 0.7
C=C(/C=N\O)C(=O)P(C)C>>C=C([C]NO)C(=O)P(C)C,79.0 ± 0.7,+33.3 ± 0.7
CCC1(Br)CC=CO1>>Br.CCc1ccco1,27.8 ± 0.6,+4.3 ± 0.6
CCC1(Br)CC=CO1>>CC[C@H]1OC=C[C@H]1Br,51.2 ± 0.6,+1.4 ± 0.6
CCC1(Br)CC=CO1>>C[C@H](Br)[C@H]1CC=CO1,60.7 ± 0.6,+1.8 ± 0.6
CCC1(Br)CC=CO1>>CC/C(Br)=C\CC=O,71.5 ± 0.6,+6.8 ± 0.6
CCC1(Br)CC=CO1>>CCC(Br)/C=C\C=O,73.7 ± 0.6,+4.9 ± 0.6
CCC1(Br)CC=CO1>>C/C=C(\Br)CCC=O,74.0 ± 0.6,+4.1 ± 0.6
C#C/C(N)=C(\SC)N(C)N>>C#CC(=N)/C(=N/C)SC.N,37.8 ± 0.7,-8.9 ± 0.7
C#C/C(N)=C(\SC)N(C)N>>CC=C=C(N)C(=S)N(C)N,63.4 ± 0.7,-19.4 ± 0.7
C/N=N/C1=CC(C)S1>>C/C=C/C(=S)/N=N/C,26.8 ± 0.6,-4.1 ± 0.6
C/N=N/C1=CC(C)S1>>C=N/N=C1\CC(C)S1,59.4 ± 2.1,-13.1 ± 0.6
C/N=N/C1=CC(C)S1>>C=NNC1=CC(C)S1,68.2 ± 0.6,+0.5 ± 0.6
C#C/C=C/S.OC1SC=C1S>>C#C[C@H](C=S)[C@]1(S)CS[C@H]1O,19.5 ± 0.8,-23.5 ± 0.8
C#C/C=C/S.OC1SC=C1S>>C#CC[C@H](S)[C@H]1S[C@H](O)C1=S,22.2 ± 0.8,-27.4 ± 0.8
C#C/C=C/S.OC1SC=C1S>>O[C@H]1S[C@H](/C=C/C=C/S)C1=S,23.2 ± 0.8,-46.7 ± 0.8
C#C/C=C/S.OC1SC=C1S>>O[C@H]1S[C@@H]2C=C=C[C@@H](S)[C@]12S,23.4 ± 0.8,-22.4 ± 0.8
C/N=C/N(C)C(C)=S>>C=C(S)N(C)/C=N/C,57.4 ± 0.6,+16.3 ± 0.6
C/N=C/N(C)C(C)=S>>CC1=NC(C)N(C)S1,92.8 ± 0.6,+3.9 ± 0.6
C/N=C/N(C)C(C)=S>>C=N/C=N/C.C[C]S,95.7 ± 0.6,+86.3 ± 0.6
CC1(N)C=C(OCN)O1>>C/C(N)=C\C(=O)OCN,3.5 ± 0.6,-39.9 ± 0.6
CC1(N)C=C(OCN)O1>>C=N.CC1(N)CC(=O)O1,23.5 ± 0.6,-13.9 ± 0.6
C/C=C\OC=N.N=C/C=N/O>>C=C[C@H](OC=N)[C@H](N)/C=N/O,32.0 ± 0.8,-15.8 ± 0.8
C/C=C\OC=N.N=C/C=N/O>>CC[C@H](OC=N)[C@H](C=N)N=O,38.1 ± 0.8,-3.9 ± 0.8
C/C=C\OC=N.N=C/C=N/O>>C=C[C@H](OC=N)[C@H](C=N)NO,40.3 ± 0.8,-5.8 ± 0.8
C/C=C\OC=N.N=C/C=N/O>>C/C=C\OCNC(C=N)N=O,49.2 ± 0.8,+14.3 ± 0.8
C/C=C\OC=N.N=C/C=N/O>>CC(COC=N)N(O)C=C=N,58.2 ± 0.8,+4.9 ± 0.8